Computed reactions and barriers (gas phase, electronic energies; reactants and products apart; closed-shell steps only; from a machine-learned potential)

reactant: C=CO[C:3](F)=[S:4].O=CSC(=[CH2:1])[NH2:2]
product: C=CO[C:3](F)([CH2:1]C(SC=O)=[NH:2])[SH:4]
bonds: broken N2-H5; formed C1-C3, H5-S4
barrier: 15 ± 1 kcal/mol
reaction energy: -13 ± 1 kcal/mol

reactant: FC(=S)O[CH:4]=[CH2:3].O=CSC(=[CH2:1])[NH2:2]
product: O=CSC([CH2:1][CH2:3][CH2:4]OC(F)=S)=[NH:2]
bonds: broken N2-H5; formed C1-C3, H5-C4
barrier: 31 ± 1 kcal/mol
reaction energy: -29 ± 1 kcal/mol

reactant: C=C(N)S[CH:1]=[O:2].F[C:5](=S)[O:4]C=[CH2:3]
product: C=C(N)S[CH:1]([O:2][C:5](F)=S)[CH2:3]C=[O:4]
bonds: broken O4-C5; formed C1-C3, O2-C5
barrier: 57 ± 1 kcal/mol
reaction energy: -17 ± 1 kcal/mol

---

reactant: C=C1/C(=C(\CC)[SiH3:3])[NH:2][O:1]1
product: C=C(C(C(CC)=[SiH2:3])=[NH2+:2])[O-:1]
bonds: broken O1-N2, Si3-H4; formed N2-H4
barrier: 34 ± 1 kcal/mol
reaction energy: -17 ± 1 kcal/mol

reactant: C[CH2:2]/C([SiH3])=C1/NOC1=[CH2:1]
product: C/[CH:2]=C(/[SiH3])C1=C([CH3:1])ON1
bonds: broken C2-H3; formed C1-H3
barrier: 44 ± 1 kcal/mol
reaction energy: -1 ± 1 kcal/mol

---

reactant: C[NH:1][C@:2]1(CO)C[C@H:3]1C
product: C/[N:1]=[C:2](\CO)C[CH2:3]C
bonds: broken N1-H4, C2-C3; formed C3-H4
barrier: 61 ± 2 kcal/mol
reaction energy: -9 ± 1 kcal/mol

reactant: CN[C@:1]1([CH2:2][OH:3])C[C@H]1C
product: CN[C@@H:1]1C[C@H]1C.[CH2:2]=[O:3]
bonds: broken C1-C2, O3-H4; formed C1-H4
barrier: 100 ± 1 kcal/mol
reaction energy: 21 ± 1 kcal/mol

---

reactant: C1=[N:3]SC[CH2:4]1.OCB[CH:2]=[CH2:1]
product: OCB[CH2:2][CH2:1][N:3]1C=[CH:4]CS1
bonds: broken C4-H5; formed C1-N3, C2-H5
barrier: 34 ± 1 kcal/mol
reaction energy: -7 ± 1 kcal/mol